Calculated reactions, lowest barriers found (gas phase, no zero-point energy; products apart; machine-learned potential, ±0.6 kcal/mol)

product, barrier, reaction energy (kcal/mol)

Reactions of CC1(OC=S)CCO1
C=C1CCO1.O=CS	32.7	18.8
CC1=CCO1.O=CS	34.6	22.4
CC(=O)CCSC=O	55.9	-30.3
C=C.CC(=O)OC=S	58.4	-0.9
C=C(C)OC=S.C=O	61.4	18.6